Isomers by computed energy, eV (gas phase, no zero-point energy; best shapes found; from a machine-learned potential, ±0.03 eV)

| isomer | energy |
|---|---|
| C#CC1(N)C=CCCC1 | 0.00 |
| C=C1NC12C=CCCC2 | 0.04 |
| C=C1[C@@H]2C=CCC[C@]12N | 0.10 |
| C#C[C@@]12CCCC[C@@H]1N2 | 0.38 |

| isomer | energy |
|---|---|
| COCC(=[NH2+])OC(C)=O | 0.00 |
| CC(=O)OCOCC=[NH2+] | 0.10 |
| COCC(=O)[NH2+]C(C)=O | 1.01 |
| CO/C=C(\N)OC(C)=[OH+] | 1.08 |
| COCC(=N)OC(C)=[OH+] | 1.19 |

| isomer | energy |
|---|---|
| CC(N)(O)NCCN=C=O | 0.00 |
| CC(=N)NCCN(O)C=O | 1.55 |
| CC1(N)NCCN(C=O)O1 | 1.55 |
| C/C(N)=N/CCN(O)C=O | 1.66 |
| CC(=N)ON(C=O)CCN | 2.06 |

| isomer | energy |
|---|---|
| CCOC1=NCCC1 | 0.00 |
| CCOC1C=NCC1 | 0.66 |
| C=CC(N=C)OCC | 1.53 |

| isomer | energy |
|---|---|
| CCN1CC(C)=CC(=O)S1 | 0.00 |
| CC1=CC2(O)CCN(C1)S2 | 0.18 |
| CCN(S)CC(C)=C=C=O | 1.76 |
| CCN1CC(C)=C=C(O)S1 | 2.19 |

| isomer | energy |
|---|---|
| C=C/C=C/N(O)C(=S)CC | 0.00 |
| CCC(=S)N(O)C1C=CC1 | 0.47 |
| CC/C(=N\O)SC1C=CC1 | 0.55 |